Lowest calculated barriers found (electronic energies, gas phase; relative to separate molecules; ±3 kJ/mol)

CS(=O)C=O.c1cc[nH]c1
1. CS(=O)C(O)C1C=CC=N1; ΔE = -41 kJ/mol, barrier 87 kJ/mol
2. CS(=O)C(O)C1C=CN=C1; ΔE = -19 kJ/mol, barrier 150 kJ/mol
3. C[S+]1[CH-]OC2C=CNC2O1; ΔE = 168 kJ/mol, barrier 286 kJ/mol
4. CS(=O)C(O)C1C=C=CN1; ΔE = 205 kJ/mol, barrier 317 kJ/mol